Calculated barriers for different R in [R]CCN=[N+]=[N-] (loss of nitrogen) (gas phase, electronic energies; lowest routes found)

R = dimethylamino: CN(C)CCN=[N+]=[N-] → C=NCN(C)C.N#N

barrier, kcal/mol
[N-]=[N+]=NCCC(N)=O → C=NCC(N)=O.N#N: 41.4 ± 2.1
CSCCN=[N+]=[N-] → C=NCSC.N#N: 43.7 ± 2.1
CC(=O)CCCN=[N+]=[N-] → C=NCCC(C)=O.N#N: 43.9 ± 2.1
[N-]=[N+]=NCCC1CCC1 → C=NCC1CCC1.N#N: 44.0 ± 2.1
N#CCCCN=[N+]=[N-] → C=NCCC#N.N#N: 44.2 ± 2.1
[N-]=[N+]=NCCCCl → C=NCCCl.N#N: 44.4 ± 2.1
CN(C)CCN=[N+]=[N-] → C=NCN(C)C.N#N: 44.5 ± 2.1
[N-]=[N+]=NCCCc1ccccc1 → C=NCCc1ccccc1.N#N: 44.7 ± 2.2
C=CCCCN=[N+]=[N-] → C=CCCN=C.N#N: 44.8 ± 2.1
[N-]=[N+]=NCCS → C=NCS.N#N: 45.3 ± 2.0
[N-]=[N+]=NCC[N+](=O)[O-] → C=NC[N+](=O)[O-].N#N: 45.9 ± 2.1